[1,3] hydrogen shift, calculated (gas phase, electronic energies; closed-shell steps only; from a machine-learned potential)

barrier, reaction energy in eV
C#CCCP(=O)(O)O>>C#CCC=P(O)(O)O  2.95 ± 0.02  1.92 ± 0.02
C=NC(C)(/C=C(/C)N)CBr>>C=NC(C)(/C=C(/[CH2-])[NH3+])CBr  3.69 ± 0.03  2.54 ± 0.03
C=C=C(S)CC>>C=CC(=S)CC  1.96 ± 0.02  -0.76 ± 0.02
CN(CF)[S+](C)[BH-]1CCNC1=O>>CN(CF)[S+](C)[BH-]1CCN=C1O  2.13 ± 0.04  0.55 ± 0.04
C[C@@H]1C(O)=NC[C@H]1ON>>C[C@@H]1C(=O)NC[C@H]1ON  1.74 ± 0.03  -0.51 ± 0.03
[BH3-]/[NH+]=C/OC(C)=O>>[BH3-]/[NH+]=C/OC(=C)O  3.36 ± 0.02  1.09 ± 0.02
C/C=C1\CC(=O)CC=N1>>C/C=C1\CC(O)=CC=N1  2.77 ± 0.03  0.21 ± 0.03
ONC(=S)NSS>>O/N=C(/S)NSS  1.50 ± 0.02  0.21 ± 0.02
CC(N)([O-])CCc1ccccc1>>[CH2-]C(N)(O)CCc1ccccc1  1.88 ± 0.04  1.29 ± 0.04
CC(N)([O-])Cc1ccc(C#N)cc1>>[CH2-]C(N)(O)Cc1ccc(C#N)cc1  1.94 ± 0.04  1.34 ± 0.04